Hydrogen transfer between molecules: 10 computed examples (electronic energies, gas phase; relative to separate molecules; products in contact)

barrier, reaction energy in kcal/mol
C=CNC(O)O.O=NC(=S)SS>>C/C=[NH+]/C(O)O.O=NC(=S)S[S-]  13.3 ± 0.9  -9.2 ± 0.9
C#CC(=O)NS.C=C(C=O)N=N>>C#CC(=O)N[S-].CC(C=O)=[N+]=N  19.6 ± 0.9  15.2 ± 2.2
C=NC(=O)C=N.O=C=C=CNO>>C=NC(=O)C=[NH2+].O=C=C=CN[O-]  25.3 ± 2.2  16.3 ± 2.2
COC(F)=C=O.NC(N=O)NS>>CO/C(F)=C\[O-].N/C(N=O)=[NH+]/S  30.6 ± 2.2  -12.3 ± 2.2
NSC=C=S.SN1CCCN1>>NSCC#[S+].SN1CCC[N-]1  42.2 ± 2.1  32.7 ± 2.1
CC(=O)CSO.Cc1ccnc(=O)o1>>CC(=O)C[S+]=O.CC1C=CN=C([O-])O1  44.0 ± 2.2  31.1 ± 2.2
C=C/N=N\S.C[C@@H](N)[C@H](S)Br>>C=C[N-]NS.CC(N)C(=[SH+])Br  46.1 ± 2.1  43.0 ± 2.1
O=C(Cl)N1CN1.O=C1C/C1=C\F>>O=C(Cl)[N+]1=NC1.[O-]C1=C(CF)C1  48.4 ± 2.2  42.9 ± 2.2
C/C=N\NCO.FC1=C(S)CO1>>C/C=N\[N-]CO.FC1OCC1=[SH+]  53.1 ± 2.2  42.1 ± 2.2
C=N/C(C)=C\P.POCCCS>>C[N-]/C(C)=C\P.POCCC=[SH+]  53.2 ± 2.2  47.5 ± 2.2